Calculated reaction energies (gas phase, electronic energies; products apart; closed-shell steps only; from a machine-learned potential)

reaction, reaction energy (kcal/mol)
C=CO/C(F)=C/OC>>C#C.COCC(=O)F,4.3 ± 0.6
C=CO/C(F)=C/OC>>CC=O.COC#CF,45.4 ± 0.6
CCOC(=C=O)OCN>>C=N.CCOC(=O)C=O,-18.7 ± 0.7
CCOC(=C=O)OCN>>C=N.CCOC(O)=C=O,23.7 ± 0.6
CCOC(=C=O)OCN>>CCOC1OCNC1=O,-44.3 ± 0.6
CCOC(=C=O)OCN>>CCOC#CO.NC=O,21.2 ± 0.6
O[C@@H]1NO[C@@H]2CCC[C@]12S>>NO[C@@H]1CCC[C@]1(S)C=O,10.0 ± 0.7
O[C@@H]1NO[C@@H]2CCC[C@]12S>>O.S[C@@]12C=NO[C@@H]1CCC2,1.8 ± 0.7
O[C@@H]1NO[C@@H]2CCC[C@]12S>>ON[C@@H](O)[C@]1(S)C=CCC1,10.6 ± 0.7
COC1(S)CC=CC1>>CO.S=C1CC=CC1,13.5 ± 0.6
COC1(S)CC=CC1>>CO.SC1=CC=CC1,13.0 ± 0.6
COC1(S)CC=CC1>>C/C=C\CC(=S)OC,-0.2 ± 0.6
C=C(S)/C(C#N)=C/O>>N#CC1=C(S)CC1O,9.3 ± 0.6
C=C(S)/C(C#N)=C/O>>C=C(S)C(=C=N)C=O,17.7 ± 0.6
C=C(S)/C(C#N)=C/O>>CC(=S)/C(C#N)=C/O,-5.9 ± 0.6
C=C(S)/C(C#N)=C/O>>C=C1SC(=N)/C1=C\O,5.1 ± 0.6
C=C(S)/C(C#N)=C/O>>C=c1s[nH+][c-]/c1=C\O,36.0 ± 0.6
C=C(S)/C(C#N)=C/O>>C=C=S.N=C=C=CO,65.1 ± 0.6
C=C1CCC(CO)C1=O>>C=C1CCC=C1O.C=O,30.8 ± 0.4
C=C1CCC(CO)C1=O>>C=C1CC[C@@H]2CO[C@]12O,18.6 ± 0.4
C=C1CCC(CO)C1=O>>C[C@@]12CC[C@@H](CO1)C2=O,1.8 ± 0.4
C=C1CCC(CO)C1=O>>C=C1CCCC1=O.C=O,22.2 ± 0.4
C=C1CCC(CO)C1=O>>CC(=C=O)C/C=C/CO,26.6 ± 0.4
C=C1CCC(CO)C1=O>>C=C(C=O)C/C=C/CO,23.1 ± 0.4